Calculated reactions (gas phase, no zero-point energy; relative to the pair in contact; closed-shell steps only; ±3 kJ/mol)

From C=[N+]([O-])[O-].CCC1CS1
→ CCC(C[S-])C[N+](=O)[O-]: barrier 61 kJ/mol
→ CCC([S-])CC[N+](=O)[O-]: barrier 63 kJ/mol
→ C=CCC.O=[N+]([O-])C[S-]: barrier 108 kJ/mol
→ C/C=C\C[S-].C=[N+]([O-])O: barrier 116 kJ/mol


From COS(=O)(=O)CC(F)F.[Cl-]
→ CCl.O=S(=O)([O-])CC(F)F: barrier 70 kJ/mol
→ COCl.O=S([O-])CC(F)F: barrier 326 kJ/mol


From C/[NH+]=C/COC.N
→ C/N=C/C[NH3+].CO: barrier 294 kJ/mol